Calculated barriers (gas phase, no zero-point energy; relative to separate molecules; closed-shell steps only; from a machine-learned potential)

From C1=CNCN=1.CC1(N)C2=C1C2
1. C[C@]1(N)[C@]23C[C@]12[C@@H]1NCN=C13; barrier -0.22 ± 0.03 eV  ([2+2] cycloaddition)

From CNC1CC(C)=C(F)C1
1. C=C(F)C(C)C/C=N/C; barrier 2.77 ± 0.03 eV
2. C/N=C/C/C(C)=C(\C)F; barrier 4.12 ± 0.03 eV
3. C/N=C/CC(F)=C(C)C; barrier 4.18 ± 0.03 eV
4. C/N=C\CC(F)=C(C)C; barrier 4.27 ± 0.03 eV
5. CNC1C=C=C(C)C1.F; barrier 4.77 ± 0.03 eV  (loss of hydrogen fluoride)

From F[B-](F)(F)[O+]1CC1c1ccccn1
1. FB(F)OCC(F)c1ccccn1; barrier 1.30 ± 0.04 eV
2. FCC(OB(F)F)c1ccccn1; barrier 1.63 ± 0.04 eV

From C#CCC(=O)/C(=C/C=C)C(N)=O
1. C#CCC(=O)C1=C(N)OCC=C1; barrier 0.99 ± 0.04 eV  (ring closure (ring of 6))
2. C#CCC(=O)C1=C([O-])[NH2+]CC=C1; barrier 1.77 ± 0.04 eV  (ring closure (ring of 6))
3. C=C/C=C(\C(N)=O)c1ccco1; barrier 2.58 ± 0.04 eV
4. C#CC=C=O.C=C/C=C\C(N)=O; barrier 3.75 ± 0.04 eV

From CC1N/C(=C2\CCN2CN)S1
1. CC([S-])[NH+]=C=C1CCN1CN; barrier 1.79 ± 0.03 eV  (ring opening)

From CC(F)(P)CCl.N1=C(C2=NN2)N1
1. CC(F)(CCl)PNC(=N)C1=NN1; barrier 0.76 ± 0.09 eV
2. CC(F)(CCl)[PH2]=N.N#CC1=NN1; barrier 2.58 ± 0.10 eV

From C=C/C=C(\N)C(=O)Oc1ccccc1
1. C/C=C\C(=N)C(=O)Oc1ccccc1; barrier 1.41 ± 0.04 eV  ([1,5] hydrogen shift)

From C/C(C=N)=C/[SiH](C)C
1. CC1=CN[Si](C)(C)C1; barrier 1.56 ± 0.03 eV
2. C#N.C/C=C/[SiH](C)C; barrier 4.54 ± 0.09 eV  (loss of hydrogen cyanide)

From [SiH3]C1C=CCN1
1. [SiH4].c1cc[nH]c1; barrier 1.70 ± 0.02 eV
2. C1=CC[SiH2]NC1; barrier 2.56 ± 0.02 eV
3. N=CC/C=C\[SiH3]; barrier 2.79 ± 0.02 eV
4. N/C=C\C=C/[SiH3]; barrier 3.23 ± 0.02 eV
5. [SiH3]N1C=CCC1; barrier 3.30 ± 0.02 eV
6. [SiH3]C1C=NCC1; barrier 3.49 ± 0.02 eV
7. C=CC/N=C/[SiH3]; barrier 3.86 ± 0.02 eV

From C=C/C=C(/N)C(=O)C=O
1. NC1=C(C=O)OCC=C1; barrier 0.87 ± 0.03 eV  (ring closure (ring of 6))
2. N[C@]12C=CC[C@H](O1)C2=O; barrier 1.26 ± 0.03 eV

From CC(C)[C@]12O[C@H]1ON2C
1. CC(C)/C(C=O)=[N+](\C)[O-]; barrier 0.95 ± 0.03 eV
2. C/N=C(\OC=O)C(C)C; barrier 1.39 ± 0.09 eV
3. C/N=C(/OC=O)C(C)C; barrier 1.61 ± 0.09 eV
4. CNCC(C)C(=O)C=O; barrier 2.36 ± 0.03 eV

From CC#C/C(C)=C(/C)[SiH3]
1. CC=C=C(C)C(C)=[SiH2]; barrier 1.74 ± 0.03 eV  ([1,5] hydrogen shift)
2. CC1=C=C(C)C(C)[SiH2]1; barrier 2.83 ± 0.02 eV
3. C=C([SiH3])C(C)=C=CC; barrier 3.44 ± 0.02 eV  ([1,5] hydrogen shift)